Isomers, calculated energies in kcal/mol (gas phase, electronic energies; best shapes found; from a machine-learned potential, ±0.5 kcal/mol)

isomer,energy
C[C+](C)c1ccccc1,0
C=C(C)C1C=C[CH+]C=C1,31
CC1=C2[CH+]C=C[C@@H](C)[C@@H]12,72
C[C+](C)[C@]12C=C[C@@H]1C=C2,75

---

isomer,energy
OCc1cncs1,0
O/C=C1/C=NCS1,11
C=C1C=NC(O)S1,13
O/C=C1\C=NCS1,15
O[C@@]12C[C@@H]1N=CS2,23
C1=NCC2(CO2)S1,28
C1=NCSC12CO2,32

---

isomer,energy
CC(C)CC=[OH+],0
CCCCC=[OH+],2
C[C+](C)CCO,6
C[CH+]CCCO,21
CC[CH+]CCO,22

---

isomer,energy
CNC(=N)C(C)Br,0
CNC(=N)CCBr,1
C/N=C(/N)CCBr,4
CN/C(N)=C/CBr,8
CN/C=N/CCBr,8
CN/C(N)=C\CBr,9

---

isomer,energy
CC1=N[SiH2]CC1=O,0
C=N[SiH2]C(C)=C=O,23
CC12[SiH2]N1CC2=O,50
C=CC(=O)CN=[SiH2],53
CC1=C([O-])C[N+]1=[SiH2],57
[CH2-][N+]1=[SiH]C1(C)C=O,58

---

isomer,energy
C[C@@H]1[Br+][C@@H]1O,0
CC(Br)C=[OH+],1
OCC1C[Br+]1,16
C[C+](Br)CO,16

---

isomer,energy
CN(C)C1(Cl)CCCO1,0
CN(C)[C@@H]1OCC[C@@H]1Cl,12
CN(C)/C(Cl)=C/CCO,20

---

isomer,energy
CCN(NC=O)C(P)=S,0
OC1CCN(C(P)=S)N1,2
NN(CCC=O)C(P)=S,9
OC1CC[NH+](C(=P)[S-])N1,20
P[C@@H]1SO[C@H]2CCN1N2,29

---

isomer,energy
CN(C)c1cncs1,0
C/N=C(C)\C=N/C=S,25
CN1CC12C=NCS2,25
CN(C)c1[c-][nH+]cs1,44
CN(C)C#CNC=S,47

---

isomer,energy
N[C@@H]1C(=O)N[C@]1(S)C=S,0
NC1(S)CSNC1=C=O,19
NC(=C=O)C(N)(S)C=S,20
NC(=C=O)C([NH3+])([S-])C=S,30